Calculated start, saddle point and product (gas phase, no zero-point energy; machine-learned potential, ±0.6 kcal/mol)

C[C@H]1CP[C@@H](SCCN)O1 → CC(O)C/P=C\SCCN

24
reactant, positions in Å
C -1.38 0.26 2.37
C -0.54 -0.93 1.97
C -1.35 -2.04 1.29
P -0.31 -2.73 -0.07
C 0.47 -1.05 -0.19
S -0.56 -0.09 -1.36
C 0.24 1.53 -1.16
C 1.57 1.64 -1.89
N 1.52 1.46 -3.34
O 0.52 -0.49 1.09
H -0.75 1.03 2.83
H -2.14 -0.04 3.09
H -1.87 0.68 1.50
H -0.03 -1.35 2.84
H -1.64 -2.81 1.99
H -2.25 -1.63 0.83
H 0.72 -3.25 0.76
H 1.49 -1.09 -0.57
H -0.48 2.25 -1.55
H 0.36 1.71 -0.09
H 2.27 0.90 -1.48
H 2.00 2.62 -1.68
H 0.94 2.17 -3.76
H 1.07 0.57 -3.55

24
transition state, 60.9 kcal/mol above the reactant
C -1.28 0.20 2.20
C -0.58 -1.10 1.91
C -1.37 -2.15 1.13
P -0.17 -2.89 -0.12
C 0.39 -1.15 -0.41
S -0.70 0.01 -1.17
C 0.21 1.57 -0.99
C 1.52 1.62 -1.76
N 1.43 1.42 -3.20
O 0.68 -0.84 1.12
H -0.61 0.91 2.69
H -2.11 -0.00 2.87
H -1.67 0.65 1.29
H -0.18 -1.53 2.83
H -1.72 -2.94 1.80
H -2.24 -1.70 0.65
H 0.98 -1.93 1.10
H 1.40 -1.09 -0.82
H -0.48 2.33 -1.37
H 0.37 1.75 0.07
H 2.21 0.88 -1.35
H 1.98 2.59 -1.58
H 0.89 2.16 -3.62
H 0.95 0.55 -3.39

24
product, +7.2 kcal/mol relative to the reactant
C -2.44 -0.45 3.00
C -1.00 -0.76 2.63
C -0.91 -1.42 1.25
P 0.81 -1.91 0.80
C 1.37 -0.60 -0.10
S 0.59 0.89 -0.51
C 1.65 1.43 -1.87
C 1.47 0.62 -3.15
N 0.13 0.67 -3.73
O -0.30 0.48 2.66
H -2.48 0.06 3.95
H -3.02 -1.37 3.06
H -2.88 0.19 2.24
H -0.58 -1.44 3.38
H -1.50 -2.34 1.27
H -1.33 -0.75 0.51
H 0.60 0.32 2.39
H 2.39 -0.69 -0.47
H 1.39 2.48 -2.04
H 2.69 1.41 -1.53
H 1.71 -0.42 -2.96
H 2.18 0.98 -3.90
H -0.12 1.63 -3.93
H -0.54 0.33 -3.06

Bond lengths, start to saddle to product (Å; atoms in order): P4–H17 1.42, 1.93, 2.75; C5–O10 1.40, 1.59, 3.41; O10–H17 2.78, 1.13, 0.96


C/N=C(\SN)C(C)F → C=NC(=S)C(C)F.N (loss of ammonia)

17
reactant, positions in Å
C 1.29 1.91 0.38
N -0.04 1.35 0.22
C -0.23 0.28 -0.41
S 0.99 -0.80 -1.17
N 2.15 -0.87 0.09
C -1.65 -0.21 -0.59
C -2.01 -1.33 0.35
F -1.78 -0.67 -1.91
H 1.93 1.68 -0.47
H 1.19 2.99 0.47
H 1.75 1.53 1.28
H 3.05 -0.53 -0.23
H 2.25 -1.83 0.39
H -2.32 0.64 -0.48
H -1.33 -2.17 0.21
H -3.03 -1.66 0.15
H -1.95 -0.98 1.38

17
transition state, 51.4 kcal/mol above the reactant
C 1.17 1.98 0.25
N -0.05 1.46 0.06
C -0.29 0.42 -0.70
S 1.04 -0.49 -1.36
N 1.94 -0.57 0.21
C -1.63 -0.24 -0.63
C -1.73 -1.36 0.39
F -1.94 -0.79 -1.88
H 1.91 1.89 -0.55
H 1.22 2.88 0.85
H 1.77 0.49 0.60
H 2.93 -0.72 0.07
H 1.54 -1.28 0.81
H -2.36 0.53 -0.42
H -0.98 -2.13 0.18
H -2.71 -1.82 0.36
H -1.56 -0.95 1.39

17
product, +3.6 kcal/mol relative to the reactant
C 0.50 2.54 -0.04
N 0.13 1.34 0.16
C -0.08 0.50 -0.93
S 1.06 0.16 -2.04
N 1.95 -1.51 1.20
C -1.45 -0.14 -0.87
C -1.51 -1.22 0.18
F -1.77 -0.68 -2.10
H 0.63 2.94 -1.05
H 0.69 3.18 0.81
H 2.10 -0.88 0.42
H 2.74 -2.15 1.21
H 2.02 -0.95 2.04
H -2.17 0.65 -0.66
H -0.78 -2.00 -0.04
H -2.51 -1.65 0.20
H -1.27 -0.81 1.16

Changing bonds at start, saddle and product (Å; atoms numbered as listed): C1–H11 1.09, 1.64, 3.81; S4–N5 1.71, 1.81, 3.75; N5–H11 2.71, 1.15, 1.01


CC(O)(F)/C=C/F → CC(=O)/C=C/F.F (loss of hydrogen fluoride)

13
reactant, positions in Å
C 0.32 -1.44 -0.59
C -0.17 -0.01 -0.58
O 0.80 0.88 -1.00
F -1.24 0.05 -1.47
C -0.68 0.43 0.76
C -0.15 1.45 1.42
F -0.64 1.82 2.61
H -0.48 -2.11 -0.28
H 1.16 -1.55 0.08
H 0.62 -1.71 -1.60
H 1.19 0.54 -1.81
H -1.51 -0.12 1.17
H 0.67 2.06 1.09

13
transition state, 38.4 kcal/mol above the reactant
C 0.34 -1.59 -0.50
C 0.24 -0.11 -0.30
O 1.12 0.67 -0.86
F -0.81 0.31 -1.85
C -0.53 0.38 0.83
C -0.27 1.60 1.29
F -0.92 2.09 2.34
H -0.62 -2.07 -0.33
H 1.06 -1.96 0.23
H 0.71 -1.80 -1.50
H 0.37 0.75 -1.71
H -1.27 -0.25 1.30
H 0.46 2.27 0.87

13
product, -4.2 kcal/mol relative to the reactant
C -0.09 -1.45 -0.51
C 0.01 -0.00 -0.12
O 0.31 0.87 -0.92
F 0.83 0.07 -3.34
C -0.28 0.32 1.29
C -0.22 1.58 1.69
F -0.46 1.92 2.95
H -1.11 -1.79 -0.35
H 0.55 -2.04 0.13
H 0.19 -1.58 -1.55
H 0.65 0.44 -2.50
H -0.53 -0.47 1.98
H 0.03 2.42 1.06

Bond lengths, start to saddle to product (Å; atoms in order): C2–F4 1.40, 1.92, 3.32; O3–H11 0.96, 1.13, 1.67; F4–H11 2.50, 1.28, 0.94